Isomers, calculated energies in kJ/mol (electronic energies, gas phase; best shapes found; ±3 kJ/mol)

isomer,energy
C[C@@H]1CS[C@@H](C)C1=O,0
CC1SCCCC1=O,0
CC1=C(O)C(C)CS1,43
C[C@@H]1SC[C@H]2C[C@]21O,91
CCSCC1CC1=O,194

---

isomer,energy
COC1=C(N)CC(=S)O1,0
C=C(N)C1(OC)SC1=O,46
COC1(C(C)=N)OC1=S,80
C=C(N)C1(OC)OC1=S,96

---

isomer,energy
C=C(C=O)NCN,0
C=C1NCNC1O,9
C/C(C=O)=N/CN,25

---

isomer,energy
CC1=NCC(=O)C1(O)CF,0
CC1=NC=C(O)C1(O)CF,51
C[C@@]12NCC(=O)[C@]1(CF)O2,62
CC(/N=C\C=O)=C(\O)CF,102
C/C(=N/C[C]O)C(=O)CF,282

---

isomer,energy
COCC1=CCC=C(SC)O1,0
COCC(=O)CCC#CSC,72
COCC1(O)CC=C1[C]SC,247

---

isomer,energy
N/C=C(\S)CCl,0
NCC(=S)CCl,30
NC/C(S)=C/Cl,30
SC1(CCl)CN1,73